Computed barriers for different R in [R]CC=O with formonitrile oxide (addition) (electronic energies, gas phase; relative to separate molecules; lowest routes found)

R = amino: C#[N+][O-].NCC=O → NCC(=O)/C=N\O

barrier, kJ/mol
C#[N+][O-].CC=O → CC(=O)/C=N\O: 146 ± 2
C#[N+][O-].CC(C)(C)CC=O → CC(C)(C)CC(=O)/C=N\O: 147 ± 4
C#[N+][O-].NCC=O → NCC(=O)/C=N\O: 144 ± 2
C#[N+][O-].CC(=O)OCC=O → CC(=O)OCC(=O)/C=N\O: 148 ± 3
C#[N+][O-].O=CCc1ccc(Cl)cc1 → O=C(/C=N\O)Cc1ccc(Cl)cc1: 139 ± 4